Easiest reactions found, calculated (electronic energies, gas phase; reactants and products apart)

{
 "reactant": "C=O.CC(=O)O",
 "reactions_ev": [
  {
   "product": "CC(=O)OCO",
   "barrier": 0.31,
   "reaction_energy": -0.72,
   "error": 0.01,
   "type": "addition"
  },
  {
   "product": "C=C(O)OCO",
   "barrier": 1.53,
   "reaction_energy": 0.49,
   "error": 0.01,
   "type": "addition"
  },
  {
   "product": "CC1(O)OCO1",
   "barrier": 1.7,
   "reaction_energy": 0.38,
   "error": 0.01,
   "type": "[2+2] cycloaddition"
  },
  {
   "product": "CC(=O)O.[C-]#[O+].[H][H]",
   "barrier": 2.31,
   "reaction_energy": 0.23,
   "error": 0.02,
   "type": "loss of hydrogen"
  },
  {
   "product": "CC=O.O=CO",
   "barrier": 2.71,
   "reaction_energy": -0.05,
   "error": 0.01
  }
 ]
}

---

{
 "reactant": "CC(=O)O.O=CC(F)(F)F",
 "reactions_ev": [
  {
   "product": "CC(=O)OC(O)C(F)(F)F",
   "barrier": 0.21,
   "reaction_energy": -0.72,
   "error": 0.03,
   "type": "addition"
  },
  {
   "product": "CC(O)OC(=O)C(F)(F)F",
   "barrier": 2.21,
   "reaction_energy": -0.36,
   "error": 0.03,
   "type": "addition"
  },
  {
   "product": "CC=O.O=C(O)C(F)(F)F",
   "barrier": 2.71,
   "reaction_energy": 0.15,
   "error": 0.03
  },
  {
   "product": "CC(O)(OC=O)C(F)(F)F",
   "barrier": 2.81,
   "reaction_energy": -0.56,
   "error": 0.03
  },
  {
   "product": "CC(O)(O)C(=O)C(F)(F)F",
   "barrier": 3.01,
   "reaction_energy": 0.01,
   "error": 0.03,
   "type": "addition"
  }
 ]
}

---

{
 "reactant": "CC(=O)O.O=CCC(=O)O",
 "reactions_ev": [
  {
   "product": "CC(=O)OC(O)CC(=O)O",
   "barrier": 0.33,
   "reaction_energy": -0.5,
   "error": 0.02,
   "type": "addition"
  },
  {
   "product": "CC(=O)OC(=O)CC=O.O",
   "barrier": 1.98,
   "reaction_energy": 0.47,
   "error": 0.02
  }
 ]
}